Computed reactions and their energies (gas phase, no zero-point energy; products apart; closed-shell steps only; ±0.8 kcal/mol)

{
 "reactant": "COC1(F)CCN(C)C=C1C",
 "reactions_kcal_mol": [
  {
   "product": "C=O.CC1=C(F)CCN(C)C1",
   "reaction_energy": 22.9,
   "type": "loss of formaldehyde"
  },
  {
   "product": "CC1=CN(C)CC=C1F.CO",
   "reaction_energy": 25.0,
   "type": "loss of methanol"
  },
  {
   "product": "C/N=C/C(C)=C(/F)OC.C=C",
   "reaction_energy": 44.8,
   "type": "retro-[4+2] cycloaddition"
  },
  {
   "product": "COC1=CCN(C)[C@@H](F)[C@H]1C",
   "reaction_energy": 3.9
  }
 ]
}